Calculated relative energies of isomers, eV (gas phase, no zero-point energy; best shapes found; machine-learned potential, ±0.03 eV)

C#C[C@@H](C)O[C@H](F)Cl  0.00
CC=C=COC(F)Cl  0.01
C[C@@H]1C=C1O[C@H](F)Cl  0.91

ClCC(Cl)C1=CCCCC1  0.00
C=CC[C@@H](C=C)[C@@H](Cl)CCl  1.13
C=CC[C@@H](C=C)[C@H](Cl)CCl  1.16